Isomers, calculated energies in kcal/mol (electronic energies, gas phase; best shapes found; ±0.6 kcal/mol)

isomer,energy
C=C(C(C)=N)C(C)C,0.0
C=C(N)C(=C)C(C)C,3.5
CC(C)C1CCC1=N,6.2
C=C(N)[C@]1(C)C[C@H]1C,10.5
CC(C)C1(C)CC1=N,20.9
[CH-]=C([NH3+])C(=C)C(C)C,69.4